Computed reactions, easiest found (gas phase, no zero-point energy; reactants and products apart; closed-shell steps only; machine-learned potential)

reaction, barrier, reaction energy (kJ/mol)
C/N=c1\oc(Cl)cs1.FC1CC=N1>>C=N[C@]1([C@H]2C[C@H](F)N2)OC(Cl)=CS1,140 ± 4,-76 ± 4
C/N=c1\oc(Cl)cs1.FC1CC=N1>>CN([C@H]1CC(F)=N1)[C@@H]1OC(Cl)=CS1,181 ± 4,-66 ± 4
CNC(C=O)NOC>>CNC=N.COC=O,201 ± 2,-189 ± 2
CNC(C=O)NOC>>CN.CO/N=C\C=O,220 ± 2,+39 ± 2
CNC(C=O)NOC>>CN/C=N\C=O.CO,228 ± 3,-146 ± 2
CNC(C=O)NOC>>CNC(=N)C=O.CO,229 ± 2,-148 ± 2
CNC(C=O)NOC>>C=N.CON/C=C\O,247 ± 2,+98 ± 2
CNC(C=O)NOC>>CN/C(=C/O)NOC,323 ± 3,+12 ± 2
CONCOC(C)C>>C=NOC.CC(C)O,238 ± 2,+26 ± 2
CONCOC(C)C>>CC(C)OC=N.CO,247 ± 9,-134 ± 2
CONCOC(C)C>>C=O.CONC(C)C,305 ± 2,+57 ± 2
CONCOC(C)C>>COCNOC(C)C,317 ± 3,-1 ± 2
C/N=C/OC(C)(C)NC>>CN=C(C)C.CNC=O,71 ± 3,+9 ± 3
C/N=C/OC(C)(C)NC>>C/N=C/O.CN=C(C)C,115 ± 3,+58 ± 3
C/N=C/OC(C)(C)NC>>C=C(C)NC.CNC=O,120 ± 3,+19 ± 3
FCC=C=COC=S>>C#CC(CF)SC=O,132 ± 3,-51 ± 2
FCC=C=COC=S>>C#CCCF.O=C=S,193 ± 2,-114 ± 2
FCC=C=COC=S>>FCC#CC1OCS1,298 ± 2,+62 ± 2
FCC=C=COC=S>>C=CC#COC=S.F,299 ± 3,+92 ± 2
FCC=C=COC=S>>C=C=C=COC=S.F,302 ± 2,+70 ± 3
CP[C@H](Br)[C@@H](C)Br>>CC(Br)C=[PH](C)Br,194 ± 2,+29 ± 2